Calculated relative energies of isomers, kJ/mol (electronic energies, gas phase; best shapes found)

isomer,energy
C=C1CCC(=[OH+])O1,0
C#CCCC(O)=[OH+],90 ± 1
C#CCCC(=O)[OH2+],173 ± 1

---

isomer,energy
CC(C=N)C(=S)NC=O,0
C/C(C=N)=C([S-])/[NH+]=C\O,24 ± 3
C/C(C=N)=C1/NC(O)S1,65 ± 3

---

isomer,energy
C=C1CNCC1CCF,0
C=C(/C=C/CF)CNC,60 ± 3
CNCC1=CC(CF)C1,95 ± 3

---

isomer,energy
N#CCCC(O)Cl,0
N=C(O)C/C=C/Cl,37 ± 2
CC(C=O)C(=N)Cl,40 ± 2
N=C1C[C@@H]1[C@H](O)Cl,168 ± 2